[1,3] hydrogen shift, calculated (gas phase, no zero-point energy; closed-shell steps only; ±0.03 eV)

reaction energy in eV
C#C[C@@H]1C=C([C@H](N)S)C1 → C#C[C@@H]1C=C([C@H]([NH3+])[S-])C1: 0.96
N#CC=C=CO → N#C/C=C/C=O: -1.05
C=C1OCCN=C1[SiH3] → C=C1OCCNC1=[SiH2]: 1.02
NC/C(Br)=C/C(=S)CCl → NC/C(Br)=C/C(S)=C\Cl: 0.04
S=C1CC=CNO1 → SC1=CC=CNO1: 0.44
CC1=NC(=S)CC1Cl → CC1=NC(S)=CC1Cl: 0.28
C=C(N)O[C@@H]1ON[C@H]1C → CC(=N)O[C@@H]1ON[C@H]1C: -0.53
C=C(N)[SiH]1CCN1 → CC(=N)[SiH]1CCN1: 0.02
N=C1C=CCCO1 → NC1=C=CCCO1: 1.92
CCC(=O)[C@@H]1C[C@@]1(N)CC → C/C=C(\O)[C@@H]1C[C@@]1(N)CC: 0.43